Calculated start, saddle point and product (electronic energies, gas phase; from a machine-learned potential, ±2 kJ/mol)

S=NP1=[NH+]CC=1[S-] → S=C=CN/P=N\S

Start (Å)
S 2.087 -1.854 -0.177
N 1.121 -1.268 -1.274
P 0.631 0.380 -1.287
N 0.641 1.034 0.289
C -0.630 0.449 0.747
C -1.080 0.011 -0.639
S -2.457 -0.541 -1.223
H 1.448 1.003 0.895
H -1.299 1.163 1.227
H -0.509 -0.428 1.387

Saddle point (Å), 115 kJ/mol above the start
S 1.432 -1.902 0.143
N 1.236 -1.039 -1.207
P 0.922 0.517 -1.460
N 0.519 1.235 0.081
C -0.481 0.352 0.647
C -1.431 -0.003 -0.357
S -2.630 -0.619 -1.090
H 1.309 1.339 0.711
H -0.967 0.723 1.552
H 0.040 -0.654 0.924

Product (Å), -42 kJ/mol from the start
S 1.138 -2.244 -0.261
N 1.559 -0.930 -1.166
P 1.428 0.604 -1.298
N 0.406 1.288 -0.138
C -0.574 0.685 0.696
C -1.580 -0.001 0.185
S -2.729 -0.848 -0.422
H 0.411 2.299 -0.132
H -0.494 0.793 1.770
H 0.386 -1.697 0.710

Changing bonds at start, saddle and product (Å; atoms numbered as listed): P3–C6 1.87, 2.65, 3.41; C5–H10 1.09, 1.17, 2.57; S1–H10 3.35, 2.03, 1.35


C=C(C)SCCF → C=CF.CC(C)=S

Start (Å)
C -1.576 -0.293 -1.701
C -1.074 0.211 -0.569
C -1.620 -0.132 0.784
S 0.187 1.444 -0.685
C 1.339 0.904 0.598
C 2.026 -0.405 0.295
F 2.869 -0.263 -0.792
H -2.435 -0.951 -1.672
H -1.158 -0.039 -2.664
H -2.458 -0.819 0.688
H -0.867 -0.615 1.409
H -1.950 0.766 1.306
H 2.079 1.700 0.675
H 0.828 0.834 1.558
H 2.634 -0.721 1.144
H 1.303 -1.185 0.055

Saddle point (Å), 204 kJ/mol above the start
C -1.271 0.474 -0.466
C -0.917 -0.780 0.073
C -0.640 -1.932 -0.850
S -0.310 -0.753 1.629
C 1.472 0.591 1.134
C 1.121 1.549 0.186
F 0.663 2.742 0.657
H -1.595 0.521 -1.502
H -1.748 1.186 0.198
H -1.407 -2.015 -1.618
H 0.320 -1.777 -1.352
H -0.578 -2.866 -0.298
H 1.532 0.896 2.167
H 2.147 -0.189 0.817
H 1.671 1.659 -0.739
H -0.079 1.001 -0.411

Product (Å), 59 kJ/mol from the start
C -1.990 0.886 0.156
C -1.356 -0.423 0.510
C -0.885 -1.231 -0.659
S -1.174 -0.919 2.047
C 2.475 0.002 0.609
C 2.453 0.803 -0.441
F 1.319 1.415 -0.836
H -2.838 0.716 -0.511
H -2.320 1.423 1.039
H -1.722 -1.426 -1.333
H -0.152 -0.650 -1.223
H -0.443 -2.172 -0.345
H 1.588 -0.191 1.194
H 3.405 -0.468 0.884
H 3.288 1.049 -1.077
H -1.268 1.492 -0.394

Bond lengths, start to saddle to product (Å; atoms in order): S4–C5 1.81, 2.29, 4.03; C6–H16 1.09, 1.45, 3.79; C1–H16 3.49, 1.30, 1.09


CC[C@@H]1OC[C@@]1(C)Br → Br.C=C1COC1CC (loss of hydrogen bromide)

Start (Å)
C -1.463 -0.851 -2.006
C -1.165 -0.532 -0.547
C -0.034 0.449 -0.428
O 1.244 -0.085 -0.864
C 1.923 0.634 0.187
C 0.597 0.787 0.936
C 0.388 -0.225 2.036
Br 0.201 2.571 1.599
H -1.781 0.045 -2.540
H -2.254 -1.593 -2.091
H -0.574 -1.241 -2.500
H -2.045 -0.099 -0.065
H -0.910 -1.445 -0.008
H -0.257 1.365 -0.985
H 2.334 1.577 -0.173
H 2.691 0.033 0.670
H -0.645 -0.234 2.375
H 0.648 -1.216 1.663
H 1.032 0.006 2.883

Saddle point (Å), 236 kJ/mol above the start
C -1.015 -1.168 -2.239
C -0.818 -0.996 -0.739
C -0.096 0.301 -0.438
O 1.246 0.371 -1.000
C 1.823 0.590 0.306
C 0.486 0.415 0.933
C 0.013 0.180 2.234
Br -0.188 3.190 1.526
H -1.577 -0.332 -2.654
H -1.562 -2.084 -2.450
H -0.053 -1.216 -2.745
H -1.781 -0.960 -0.224
H -0.253 -1.836 -0.330
H -0.688 1.170 -0.724
H 2.245 1.586 0.430
H 2.551 -0.178 0.584
H -0.229 1.334 2.389
H -0.936 -0.338 2.306
H 0.759 -0.082 2.974

Product (Å), 92 kJ/mol from the start
C -1.040 -1.166 -2.284
C -0.762 -1.151 -0.788
C -0.077 0.122 -0.357
O 1.264 0.257 -0.911
C 1.851 0.386 0.405
C 0.501 0.169 1.034
C 0.022 0.020 2.262
Br -0.341 3.774 1.581
H -1.706 -0.349 -2.565
H -1.508 -2.101 -2.584
H -0.113 -1.053 -2.842
H -1.694 -1.240 -0.222
H -0.130 -1.995 -0.508
H -0.681 0.998 -0.619
H 2.282 1.377 0.560
H 2.601 -0.381 0.599
H -0.182 2.378 1.818
H -1.031 -0.159 2.430
H 0.669 0.059 3.128

Bond lengths, start to saddle to product (Å; atoms in order): C6–Br8 1.94, 2.92, 3.74; C7–H17 1.09, 1.19, 2.41; Br8–H17 3.03, 2.05, 1.42